Computed barriers for different R in [R]COC(=O)CS ([1,3] hydrogen shift) (gas phase, electronic energies; closed-shell steps only; lowest routes found; from a machine-learned potential, ±2 kJ/mol)

R = cyano: N#CCOC(=O)CS → N#CCO/C(O)=C\S

| R | barrier (kJ/mol) | reaction energy (kJ/mol) |
|---|---|---|
| bromo | 300 | +103 |
| H | 294 | +112 |
| 2-hydroxyethyl | 293 | +100 |
| cyano | 301 | +107 |
| allyl | 290 | +110 |